Partners for CSC1CO1: lowest computed barriers found (electronic energies, gas phase; relative to separate molecules; closed-shell steps only; from a machine-learned potential)

barrier and reaction energy in kJ/mol
hydroxyborane → CSCCOBO   88 ± 2   -315 ± 2
aniline → CSC(O)CNc1ccccc1   192 ± 4   -137 ± 4
isoprene → C=C(C)C(C)[S+]([CH2-])C1CO1   211 ± 9   136 ± 3
vinyl alcohol → CS[C@@H]1CC[C@@H](O)O1   239 ± 2   -227 ± 2
methyl vinyl ether → CO[C@@H]1CC[C@H](SC)O1   240 ± 3   -225 ± 3
2-methoxybutadiene → C=C(OC)[C@@H]1C[C@@H]1[C@H](O)SC   291 ± 3   -132 ± 3